Calculated reactions, lowest barriers found (gas phase, no zero-point energy; products apart; from a machine-learned potential)

# CC(CC(F)F)OC(=O)CCCl
  C=CCC(F)F.O=C(O)CCCl   Ea = 2.31 ± 0.04 eV   ΔE 0.82 ± 0.04 eV
  C=CC(=O)OC(C)CC(F)F.Cl   Ea = 2.69 ± 0.04 eV   ΔE 0.78 ± 0.04 eV  (loss of hydrogen chloride)
  C/C=C/C(F)F.O=C(O)CCCl   Ea = 2.96 ± 0.04 eV   ΔE 0.79 ± 0.04 eV
  C/C=C\C(F)F.O=C(O)CCCl   Ea = 3.01 ± 0.04 eV   ΔE 0.87 ± 0.04 eV
  CC(/C=C/F)OC(=O)CCCl.F   Ea = 3.01 ± 0.04 eV   ΔE 1.02 ± 0.04 eV  (loss of hydrogen fluoride)
  CC(/C=C\F)OC(=O)CCCl.F   Ea = 3.18 ± 0.04 eV   ΔE 1.05 ± 0.04 eV  (loss of hydrogen fluoride)
  CC(O)CC(F)F.O=C=CCCl   Ea = 3.49 ± 0.04 eV   ΔE 1.82 ± 0.04 eV
  CC=O.O=C(CCCl)CC(F)F   Ea = 4.27 ± 0.04 eV   ΔE 1.22 ± 0.04 eV  (loss of acetaldehyde)

# C=CCCC(=O)OC(C)CC(N)=O
  C=CCC(N)=O.C=CCCC(=O)O   Ea = 2.30 ± 0.04 eV   ΔE 0.86 ± 0.04 eV
  C=CCCC(=O)NC(=O)CC(C)O   Ea = 2.77 ± 0.04 eV   ΔE 0.33 ± 0.04 eV
  C=CCCC(=O)OC(C)C.N=C=O   Ea = 3.80 ± 0.04 eV   ΔE 0.71 ± 0.04 eV  (loss of isocyanic acid)

# C[C@H](Cc1ccccc1)OC(=O)C[C@@H]1CO1
  C=CCc1ccccc1.O=C(O)CC1CO1   Ea = 2.32 ± 0.03 eV   ΔE 0.86 ± 0.03 eV

# C=CCC(=O)OC(C)C
  C=CC.C=CCC(=O)O   Ea = 2.23 ± 0.02 eV   ΔE 0.83 ± 0.02 eV  (loss of propene)
  C=CC=C=O.CC(C)O   Ea = 3.14 ± 0.02 eV   ΔE 1.63 ± 0.02 eV
  C=C(CC(=O)O)C(C)C   Ea = 3.93 ± 0.02 eV   ΔE -0.31 ± 0.02 eV
  CC1CC(=O)OC1(C)C   Ea = 3.98 ± 0.02 eV   ΔE -0.91 ± 0.02 eV
  CC(C)OC1C=CCO1   Ea = 4.02 ± 0.02 eV   ΔE 0.85 ± 0.02 eV

# COCC(=O)OC(C)CC(C)=O
  COC[C@]1(O)OC(C)=C[C@H](C)O1   Ea = 2.07 ± 0.02 eV   ΔE 0.53 ± 0.02 eV
  C=CCC(C)=O.COCC(=O)O   Ea = 2.27 ± 0.02 eV   ΔE 0.86 ± 0.02 eV
  C/C=C/C(C)=O.COCC(=O)O   Ea = 2.84 ± 0.02 eV   ΔE 0.65 ± 0.02 eV
  COCC(=O)OC(C)/C=C(/C)O   Ea = 3.05 ± 0.02 eV   ΔE 0.47 ± 0.02 eV  ([1,3] hydrogen shift)
  C=C(O)OC(C)CC(C)=O.C=O   Ea = 3.20 ± 0.02 eV   ΔE 1.37 ± 0.02 eV  (loss of formaldehyde)
  C.CC(=O)CC(C)OC(=O)C=O   Ea = 3.93 ± 0.09 eV   ΔE 0.17 ± 0.02 eV  (loss of methane)
  CC(=O)CC=O.COCC(C)=O   Ea = 4.10 ± 0.02 eV   ΔE 1.19 ± 0.02 eV
  C.COCC(=O)OC(C)C=C=O   Ea = 4.25 ± 0.02 eV   ΔE 1.19 ± 0.02 eV  (loss of methane)

# CC(=O)OC(C)CC(N)=O
  CC(=O)OC(C)CC(=N)O   Ea = 1.97 ± 0.03 eV   ΔE 0.51 ± 0.03 eV  ([1,3] hydrogen shift)
  C[C@H]1C=C(N)O[C@@](C)(O)O1   Ea = 2.22 ± 0.03 eV   ΔE 1.25 ± 0.03 eV
  C=CCC(N)=O.CC(=O)O   Ea = 2.73 ± 0.03 eV   ΔE 0.83 ± 0.03 eV  (loss of acetic acid)
  CC(=O)OC(C)/C=C(\N)O   Ea = 2.76 ± 0.03 eV   ΔE 0.83 ± 0.03 eV  ([1,3] hydrogen shift)
  C=C(O)OC(C)CC(N)=O   Ea = 3.25 ± 0.03 eV   ΔE 1.18 ± 0.03 eV  ([1,3] hydrogen shift)
  CC(=O)OC(C)C=C=O.N   Ea = 3.41 ± 0.03 eV   ΔE 1.71 ± 0.03 eV  (loss of ammonia)
  CC(=O)OC(C)C.N=C=O   Ea = 3.77 ± 0.03 eV   ΔE 0.69 ± 0.03 eV  (loss of isocyanic acid)